Computed reactions, easiest found (gas phase, no zero-point energy; reactants and products apart; machine-learned potential, ±0.6 kcal/mol)

product, barrier, reaction energy (kcal/mol)

CC1NCC(=C=C=O)N1
CC1N=C(C=C=O)CN1	45.1	-9.7  ([1,3] hydrogen shift)
CC1NC=C(C#CO)N1	84.0	31.9  ([1,5] hydrogen shift)
C[C@H]1N[C@]2(C=C=O)CN12	93.0	32.7
CC[C@H](O)[C@](C)(N)Cl
C=C(N)C(O)CC.Cl	23.7	21.9  (loss of hydrogen chloride)
C/C=C/C(C)(N)Cl.O	76.7	15.4  (loss of water)
CC.CC(N)(Cl)C=O	96.1	18.7  (loss of ethane)
CC(N)Cl.CCC=O	98.1	17.7
CC(C)(Br)CBr
Br.C=C(C)CBr	49.3	23.0  (loss of hydrogen bromide)
Br.CC(C)=CBr	52.5	22.7  (loss of hydrogen bromide)
CC(CBr)CBr	67.8	4.0
CC(C)C(Br)Br	71.0	6.0
CCC(C)(Br)Br	75.4	4.0
NC1=C[C@H]2N=C(Cl)[C@](O)(S)[C@@H]12
NC1=CC(/N=C(/Cl)C(=O)S)C1	38.6	9.4
NC1=C[C@H]2N=C(Cl)C(=S)[C@@H]12.O	42.4	9.7  (loss of water)
NC1=C[C@H]2N=C(Cl)C(=O)[C@@H]12.S	48.8	10.4  (loss of hydrogen sulfide)
N=C1[C@H]2[C@H]3[C@@H]1N3[C@H](Cl)[C@]2(O)S	80.7	23.3
N=C=C[C@@H]1C[C@@](O)(S)C(Cl)=N1	96.1	3.7
C1#[PH]CC=C1.COC=C=NN
COC=C=NNC1C=CCP1	11.7	-70.7  (addition)
BC(O)C(=O)C(=C)C
C=C(C)C(=[OH+])[BH2-]C=O	17.3	-3.9
CC1=C(O)C(O)BC1	89.2	-13.5
CC1=C(O)C2[OH+][BH-]2C1	89.5	-10.7